Calculated relative energies of isomers, kJ/mol (gas phase, no zero-point energy; best shapes found; from a machine-learned potential)

C/C(C#N)=C/C=O < C/C(C#N)=C\C=O < CC1(C#N)C=CO1 < C[C@@]12[C]N1[C@H]2C=O
0, 8 ± 2, 120 ± 2, 381 ± 2

CC(=N)[C@@H](C)[C@@H](C)C(C)C < C=C(N)[C@@H](C)[C@@H](C)C(C)C < [CH-]=C([NH3+])[C@@H](C)[C@@H](C)C(C)C
0, 20 ± 3, 328 ± 3

Cc1c[nH]c(N)c1C < CC1=CN=C(N)C1C < CC1=C(C)C(N)N=C1 < CC1=CN=CC1(C)N
0, 25 ± 2, 51 ± 2, 80 ± 2

C=C=C(C=O)C(C)=O < CC(=O)C#CCC=O < C=C(C#CC)OC=O < C=C=C=C(C)OC=O < C=C=C1C(=C)OC1O
0, 23 ± 1, 33 ± 1, 69 ± 1, 112 ± 1

CN=C1CCC(C)(NC)CC1 < CC/C(CC/C(C)=N/C)=N\C < C=NC(=C)CCC(C)(C)NC
0, 49 ± 3, 91 ± 3

C[C@@H]1OCN[C@@H](C)O1 < C=COCNC(C)O < C=COC(C)OCN
0, 63 ± 2, 80 ± 2